Computed reactions and their energies (electronic energies, gas phase; relative to the pair in contact; products in contact; closed-shell steps only; from a machine-learned potential)

reaction, reaction energy (kcal/mol)
C1N[C@@H]1[C@H]1CO1.[Br-]>>[O-]C/C=C/NCBr  +32.8 ± 0.6
C1N[C@@H]1[C@H]1CO1.[Br-]>>C=CC1CN1.[O-]Br  +57.5 ± 0.6
FC1CN1.[Cl-]>>N=CCCl.[F-]  +4.4 ± 0.4
FC1CN1.[Cl-]>>ClC1CN1.[F-]  +11.6 ± 0.4
[Cl-].c1csc(C2CN2)c1>>ClCN[CH-]c1cccs1  +27.2 ± 0.6
[Cl-].c1csc(C2CN2)c1>>ClC1CN1.[c-]1cccs1  +61.6 ± 0.6
SC1CN1.[Cl-]>>N=CCCl.[SH-]  +13.8 ± 0.4
SC1CN1.[Cl-]>>ClC1CN1.[SH-]  +22.1 ± 0.4
C[Si](C)(C)C1CN1.[Cl-]>>C[Si](C)(C)[CH-]NCCl  +50.6 ± 0.6
BrC1CN1.[Cl-]>>C1=NC1.Cl.[Br-]  +14.1 ± 0.4
BrC1CN1.[Cl-]>>ClC1CN1.[Br-]  +3.5 ± 0.5
BrC1CN1.[Cl-]>>N=CCCl.[Br-]  -15.2 ± 0.5
BrC1CN1.[Cl-]>>[Br-].[CH]NCCl  +17.2 ± 0.4
BrC1CN1.[Cl-]>>C1=C[NH2+]1.[Br-].[Cl-]  +27.6 ± 0.5
OB(O)C1CN1.[Cl-]>>NC(CCl)B([O-])O  +13.4 ± 0.5
OB(O)C1CN1.[Cl-]>>N=CC[B-](O)(O)Cl  -9.8 ± 0.5
OB(O)C1CN1.[Cl-]>>C=CB([O-])O.NCl  +48.1 ± 0.5
OCC1CN1.[Cl-]>>NCC(Cl)C[O-]  +25.1 ± 0.4
OCC1CN1.[Cl-]>>[CH2-]NC(Cl)CO  +64.1 ± 0.4
OCC1CN1.[Cl-]>>ClCC1CN1.[OH-]  +42.8 ± 0.4
FC(F)(F)OC1CN1.[C-]#N>>C#N.C1=NC1.[O-]C(F)(F)F  -5.2 ± 0.7
FC(F)(F)OC1CN1.[C-]#N>>N#CCC=N.[O-]C(F)(F)F  -52.2 ± 0.7
FC(F)(F)OC1CN1.[C-]#N>>[CH]NCC#N.[O-]C(F)(F)F  -17.1 ± 0.7
FC(F)(F)OC1CN1.[CH2-]C#N>>C1=NC1.CC#N.[O-]C(F)(F)F  -24.8 ± 0.8
FC(F)(F)OC1CN1.[CH2-]C#N>>CC#N.FC(F)(F)OC1[CH-]N1  +21.4 ± 0.8
FC(F)(F)OC1CN1.[CH2-]C#N>>N#CCCC=N.[O-]C(F)(F)F  -67.9 ± 0.8
CC(=O)OC1CN1.[CH2-]C#N>>C1=NC1.CC#N.CC(=O)[O-]  -9.8 ± 0.7
CC(=O)OC1CN1.[CH2-]C#N>>C1=NC1.C=C=N.CC(=O)[O-]  +17.5 ± 0.7
CC(=O)OC1CN1.[CH2-]C#N>>CC#N.CC(=O)O[C-]1CN1  +17.9 ± 0.7
CC(=O)OC1CN1.[CH2-]C#N>>CC(=O)[O-].N#CCC1CN1  -34.7 ± 0.7
CC(=O)OC1CN1.[CH2-]C#N>>CC(=O)[O-].N#CCCC=N  -55.4 ± 0.7
CC(=O)OC1CN1.[CH2-]C#N>>C[C-](OCC#N)OC1CN1  +48.3 ± 0.8
ClCC1CN1.O=P([O-])(O)O>>O=P(O)(O)OCC1CN1.[Cl-]  -6.1 ± 0.7